Retro-[4+2] cycloaddition, calculated reaction energy (gas phase, no zero-point energy; products apart; closed-shell steps only; from a machine-learned potential, ±0.02 eV)

reaction energy in eV
O=C1[SiH2]COC2=C1[SiH2]2 → C=[SiH2].O=C=C1[SiH2]C1=O: 1.66
O=C1CCSC(CCl)=N1 → C=C.O=C=NC(=S)CCl: 1.37
C=C1OCNC=C1O → C=C=C(O)C=N.C=O: 1.71
CNC1CN=C=CN1 → C=CNC.N#CC=N: -0.99
CC1=C(F)OC=CO1 → CC#CF.O=CC=O: 1.91
OC1=CCOC(F)S1 → C=CC(O)=S.O=CF: -0.09
C[C@@]12CCSC=C1[C@@H]2C#N → C=C.CC1=C(C=S)C1C#N: 2.04
CC1=C(O)CC=CO1 → C#C.C=C(O)C(C)=O: 1.56
COC1(C)COC=C=C1F → C#C/C(F)=C(/C)OC.C=O: 0.46
CC1=C=N[C@@H](C)P[C@@H]1C → CC#C/N=C/C.CC=P: 1.29